Calculated reactions, lowest barriers found (gas phase, electronic energies; products apart; closed-shell steps only)

Reactions of CCO/C=N\C#CO
1. CCC(O)=C=NC=O; ΔE -28.1 ± 0.6 kcal/mol, activation energy 56.1 ± 0.6 kcal/mol

Reactions of CCC(Br)CC[NH+]1[BH2-]S1
1. CCC(Br)CCNBS; ΔE -40.9 ± 0.6 kcal/mol, activation energy 48.9 ± 2.1 kcal/mol
2. Br.C/C=C/CC[NH+]1[BH2-]S1; ΔE +22.0 ± 0.7 kcal/mol, activation energy 55.0 ± 0.7 kcal/mol
3. Br.C/C=C\CC[NH+]1[BH2-]S1; ΔE +22.0 ± 0.7 kcal/mol, activation energy 55.6 ± 0.7 kcal/mol
4. [BH3-][N+](=S)CCC(Br)CC; ΔE +41.9 ± 0.6 kcal/mol, activation energy 60.7 ± 0.6 kcal/mol
5. CCC(CBr)C[NH+]1[BH2-]S1; ΔE +0.9 ± 0.6 kcal/mol, activation energy 79.5 ± 0.7 kcal/mol